Isomers, calculated energies in kcal/mol (gas phase, no zero-point energy; best shapes found; machine-learned potential)

COCC(=O)CC(C)=O < COC/C(O)=C\C(C)=O < COCC(=O)/C=C(\C)O < C=C(O)CC(=O)COC < CO/C=C1/CC(C)(O)O1
0.0, 1.3 ± 0.4, 4.9 ± 0.4, 10.1 ± 0.4, 23.0 ± 0.4

CC(=O)CNC(C)=O < CC(=O)N/C=C(/C)O < CC1=NCC(C)(O)O1 < C=C(O)CNC(C)=O < CC(=O)N/C=C(\C)O < CC(=O)C/N=C(/C)O < CC(=O)C/N=C(\C)O < CC(=N)OCC(C)=O < C=C1NCC(C)(O)O1 < C=C1CNC(C)(O)O1 < C=C(O)NCC(C)=O < CC(=O)N1CC1(C)O
0.0, 6.4 ± 0.6, 7.6 ± 0.6, 9.7 ± 0.6, 12.9 ± 0.6, 13.8 ± 0.6, 14.9 ± 0.6, 18.4 ± 0.6, 22.0 ± 0.6, 23.1 ± 0.6, 26.8 ± 0.6, 29.0 ± 0.6

CC(C)(C)CC(=O)CC(=O)N=[N+]=[N-] < CC(C)(C)/C=C(\O)CC(=O)N=[N+]=[N-] < CC(C)(C)CC(=O)C/N=N\N=C=O
0.0, 9.9 ± 0.9, 18.4 ± 0.9

CNC(C)(C=O)CS < CC(CS)NCC=O < C[C@]1(CS)NC[C@@H]1O
0.0, 0.8 ± 0.6, 8.4 ± 0.6